Calculated reactions, lowest barriers found (gas phase, electronic energies; reactants and products apart; ±0.7 kcal/mol)

**NSN1C[C@@H]2S[C@@H](N)[C@@H]21**

| product | barrier (kcal/mol) | reaction energy (kcal/mol) |
|---|---|---|
| N=C[C@H]1[C@@H](S)CN1SN | 30.3 | 0.0 |
| NC=S.NSN1C=CC1 | 62.1 | 19.3 |

**CC(C)C(F)P.S/N=C1\CO1**

| product | barrier (kcal/mol) | reaction energy (kcal/mol) |
|---|---|---|
| CC(C)[C@@H](F)P[C@]1(NS)CO1 | 45.8 | -26.6 |